Calculated reactions (gas phase, electronic energies; relative to the pair in contact; ±0.6 kcal/mol)

NCN=[C:1]=S.[O-]N=[O:2] → NC/N=[C:1](/[S-])[O:2]N=O (addition): formed C1–O2; barrier 12.2 kcal/mol   energy change 8.9 kcal/mol